Loss of formaldehyde, calculated barrier (gas phase, no zero-point energy; closed-shell steps only)

barrier in kcal/mol
- COC(F)C(C)=C=O → C/C(C=O)=C\F.C=O: 59.1 ± 0.6
- C=C(CNCN)SCO → C=O.CC(=S)CNCN: 39.0 ± 0.6
- C=C([C@@H](C)OC)[C@H](C)P → C/C=C(\C)C(C)P.C=O: 51.0 ± 0.6
- OCC/C=C\[C@H]1C[C@H]1CCO → C=O.C[C@@H]1C[C@@H]1/C=C\CCO: 95.8 ± 0.5
- C[C@]1(S)NC[C@H](CO)[C@H]1CO → C=O.C[C@]1(S)NCC[C@H]1CO: 94.5 ± 0.8
- C/C=C(/F)C(F)OC → C=O.CC/C(F)=C/F: 58.0 ± 0.6
- C#CC(C)/C(COC)=C(/C)S → C#C[C@H](C)C(=C)[C@H](C)S.C=O: 49.8 ± 0.8
- COCC(C)C#CF → C=O.CC=C=C(C)F: 84.5 ± 0.6
- CO[C@H](C)C1=C[C@@H](N)C1 → C=O.CC=C1CC(N)C1: 49.1 ± 0.6
- C=NC(OC)OCl → C/N=C\OCl.C=O: 48.5 ± 0.5
- O=C1C=C(OCO)C1 → C=O.O=C1C=C(O)C1: 52.3 ± 0.3
- C/C=C(/F)C(F)OC → C=O.CC/C(F)=C\F: 58.7 ± 0.6
- C[C@]1(F)CO[C@@](C)(C=O)C1 → C=C1CC(C)(F)CO1.C=O: 81.3 ± 0.7
- C/N=C(\F)C(=S)CO → C/N=C(\F)C=S.C=O: 85.5 ± 2.1
- CC(C)(Br)CO → C=O.CC(C)Br: 97.0 ± 0.4
- C=CC(C=O)(/C=C/C)CF → C=CC(/C=C/C)=C\F.C=O: 75.8 ± 0.8